Isomers by computed energy, kcal/mol (electronic energies, gas phase; best shapes found; ±0.6 kcal/mol)

C[C@@H]1CS[C@](Cl)(C=O)O1  0.0
O=CC1(Cl)OCCCS1  1.6
O=CCCS/C(Cl)=C\O  7.3
C=CCSC(O)(Cl)C=O  10.3
C=CCOC(S)(Cl)C=O  23.9
O/C=C(/Cl)OCCC=S  29.4

---

CNC(=C=C=S)C(N)Cl  0.0
CNC(Cl)(C=N)C=C=S  3.5
C/N=C(\C#CS)C(N)Cl  11.9
CNC(Cl)(C#CS)C=N  19.4

---

[S-]CC(Cl)C1CCC1  0.0
[CH2-]C[C@@H]1CSC[C@H]1Cl  38.5
SC[C-](Cl)C1CCC1  43.5
[CH2-]CC[C@@H]1SC[C@@H]1Cl  59.2

---

C=C(C)C(=O)NC  0.0
CC1CN(C)C1=O  4.9
CC1=C(O)CNC1  14.8
CNCC(C)=C=O  26.6
C=[NH+]C/C(C)=C/[O-]  58.7

---

NCc1ccc(C(F)(F)F)[nH]1  0.0
NCC1C=CC(C(F)(F)F)=N1  17.9
N=C(/C=C\C=C\N)C(F)(F)F  25.3
FC(F)(F)[C@@H]1C=C[C@]2(CN2)N1  35.3

---

C=C1CC(F)OC1=O  0.0
O=C1O[C@@H](F)[C@H]2C[C@@H]12  7.6
O=C1OC=CC1CF  8.7
O=C[C@H]1C[C@H]1C(=O)F  15.4
OC1=CCC=C(F)O1  23.2
OC1=C2C[C@@H]2[C@H](F)O1  63.4